Isomers by computed energy, kcal/mol (gas phase, electronic energies; best shapes found; from a machine-learned potential)

CC#CC/C=C(\C)OC < CC#C[C@@H]1C[C@]1(C)OC < C=C=C1C[C@@H]1[C@@H](C)OC
0.0, 8.8 ± 0.4, 22.5 ± 0.4

CC(=N)C(C)=O < C=C(O)C(C)=N < C=C([O-])C(C)=[NH2+] < CC1=NC1(C)O < COC(C)=C=N
0.0, 5.2 ± 0.4, 24.8 ± 0.4, 29.3 ± 0.4, 40.1 ± 0.4

N#[N+]C1=C(S[O-])C#CCC1 < N#[N+]C1=CCC=C=C1S[O-] < C1=CCC=C2N=NOSC=12
0.0, 1.4 ± 2.2, 14.1 ± 0.7

CC(=N)F < N=CCF < N/C=C/F < C=CNF
0.0, 16.3 ± 0.3, 20.4 ± 0.3, 63.2 ± 0.3

N=C(N)CC(F)F < NC(N)=CC(F)F < N[C@@]1(F)C[C@H](F)N1 < [NH-]/C([NH3+])=C/C(F)F
0.0, 7.2 ± 0.5, 13.2 ± 0.5, 41.8 ± 0.5

NCC1(N)COC(=O)C1 < CC(=O)OCC(=N)CN < CC1(O)N=C(CN)CO1 < CC1(O)NC(CN)=CO1 < CC1(O)N/C(=C/N)CO1 < C=C1OCC(N)(CN)O1
0.0, 9.2 ± 0.6, 12.5 ± 0.6, 18.6 ± 0.6, 19.7 ± 0.6, 22.8 ± 0.6

C[C@@H]1CC[C@H](O)C1 < C[C@@H]1COC[C@H]1C < C=CC(CC)CO < C[C@@H]1CC[C@@H]1CO
0.0, 6.6 ± 0.3, 17.8 ± 0.3, 20.9 ± 0.3

FC1CSC1=S < FC(=S)C1CS1 < FCC1SC1=S < FC(=C=S)CS < [CH2-][S+]1S/C1=C\F < FC(C#[S+])C[S-]
0.0, 2.6 ± 0.4, 9.4 ± 0.4, 22.5 ± 0.4, 44.3 ± 0.4, 57.9 ± 2.0

CCC(C#N)(C=O)CC < CCC1(C#N)CCOC1 < C=CC(C#N)(CC)CO < [C]1NCCC12CCOC2 < C=COCC(=C=N)CC < CC[C@@]12[C]N[C@@H](C1)OC2
0.0, 1.7 ± 0.6, 9.8 ± 0.6, 40.1 ± 0.6, 41.3 ± 0.6, 42.4 ± 0.6

N#C/C=C1\CCCN1 < N#CCC1=NCCC1 < C=CC/C(N)=C\C#N < C=CCC(=N)CC#N < C[C@@H]1CC(=N)[C@H]1C#N < CC1CC(CC#N)=N1 < C=CCC(=N)C1C=N1
0.0, 1.2 ± 0.6, 12.6 ± 0.6, 17.2 ± 0.6, 18.7 ± 0.6, 22.6 ± 0.6, 59.1 ± 0.6